Easiest reactions found, calculated (electronic energies, gas phase; relative to separate molecules; products apart, ions in contact; closed-shell steps only)

C=NC1CCNS1
→ C/N=C\C/C=[NH+]\[S-]: Ea = 48.7 ± 0.6 kcal/mol, reaction energy 14.9 ± 0.5 kcal/mol
→ C=CC(N=C)SN: Ea = 79.5 ± 0.5 kcal/mol, reaction energy 14.0 ± 0.5 kcal/mol
→ C=NSC(C)N=C: Ea = 103.0 ± 0.5 kcal/mol, reaction energy 11.9 ± 0.5 kcal/mol


C[C@@H]1CN[C@@H](C)[C@]1(C)Cl
→ C=C[C@](C)(Cl)[C@H](C)CN: Ea = 65.8 ± 0.6 kcal/mol, reaction energy 15.8 ± 0.6 kcal/mol
→ CC1=C(C)C(C)[NH2+]C1.[Cl-]: Ea = 67.0 ± 0.6 kcal/mol, reaction energy 1.7 ± 0.6 kcal/mol  (loss of chloride)
→ C/C=N/C[C@@H](C)[C@@H](C)Cl: Ea = 103.3 ± 0.7 kcal/mol, reaction energy 8.8 ± 0.7 kcal/mol
→ C=N[C@@H](C)[C@](C)(Cl)CC: Ea = 111.2 ± 0.7 kcal/mol, reaction energy 13.6 ± 0.6 kcal/mol
→ C[C@@H]1CNC(C)(C)[C@H]1Cl: Ea = 125.0 ± 0.6 kcal/mol, reaction energy -0.4 ± 0.6 kcal/mol


CCC(Cl)C=S.CN1CC(=N)N1
→ CC[C@@H](Cl)[C@@H](S)NC1=NN(C)C1: Ea = 3.7 ± 0.9 kcal/mol, reaction energy -23.5 ± 0.9 kcal/mol  (addition)
→ CCC(Cl)CSNC1=NN(C)C1: Ea = 27.0 ± 0.9 kcal/mol, reaction energy -15.0 ± 0.8 kcal/mol  (addition)


CC(C)(C)CC(CC=O)C(F)F
→ C=CO.CC(C)(C)/C=C/C(F)F: Ea = 61.6 ± 0.8 kcal/mol, reaction energy 30.5 ± 0.8 kcal/mol


C=CO[C@@]1(C)C[C@H](C)[C@H]1SC
→ CC=O.CS[C@H]1C(C)=C[C@@H]1C: Ea = 46.8 ± 0.8 kcal/mol, reaction energy 7.5 ± 0.8 kcal/mol  (loss of acetaldehyde)
→ C=C1C[C@H](C)[C@H]1SC.CC=O: Ea = 47.8 ± 0.8 kcal/mol, reaction energy 7.8 ± 0.8 kcal/mol  (loss of acetaldehyde)


CC1=C(CS)CSOC1
→ C=C(C)C1(CS)CS1=O: Ea = 42.3 ± 2.1 kcal/mol, reaction energy 11.7 ± 0.6 kcal/mol  ([2,3] sigmatropic shift)
→ C=C1COSCC1=C.S: Ea = 55.3 ± 0.6 kcal/mol, reaction energy 22.0 ± 0.6 kcal/mol  (loss of hydrogen sulfide)
→ C[C@@H]1COSC[C@]12CS2: Ea = 56.8 ± 0.6 kcal/mol, reaction energy -4.0 ± 0.6 kcal/mol
→ C/C(CO)=C(/C=S)CS: Ea = 61.9 ± 0.7 kcal/mol, reaction energy 0.9 ± 0.7 kcal/mol
→ C=C1CSOC=C1C.S: Ea = 67.6 ± 0.7 kcal/mol, reaction energy 15.2 ± 0.6 kcal/mol  (loss of hydrogen sulfide)


C#CC(N)=O.C/C=C(\F)OC
→ CO[C@@]1(F)OC(N)=C=C[C@@H]1C: Ea = 29.9 ± 0.8 kcal/mol, reaction energy -6.6 ± 0.8 kcal/mol  ([4+2] cycloaddition)
→ C=CC(F)(OC)C(=C)C(N)=O: Ea = 34.0 ± 0.8 kcal/mol, reaction energy -41.5 ± 0.8 kcal/mol  (addition)


O=CCCCc1cccs1
→ O[C@@H]1CCC=C2SC=C[C@@H]21: Ea = 53.5 ± 0.7 kcal/mol, reaction energy 7.4 ± 0.7 kcal/mol
→ C1=COC2(CC=CS2)CC1: Ea = 58.2 ± 0.7 kcal/mol, reaction energy 12.8 ± 0.7 kcal/mol
→ C=CO.C=Cc1cccs1: Ea = 61.0 ± 0.7 kcal/mol, reaction energy 30.2 ± 0.7 kcal/mol
→ O/C=C/CCc1cccs1: Ea = 68.3 ± 0.7 kcal/mol, reaction energy 8.8 ± 0.7 kcal/mol  ([1,3] hydrogen shift)
→ O=C1CCC[C@@H]2SC=C[C@@H]12: Ea = 68.7 ± 0.7 kcal/mol, reaction energy -1.8 ± 0.7 kcal/mol
→ O=C[C@@H]1CC[C@@]12C=CCS2: Ea = 75.7 ± 0.7 kcal/mol, reaction energy 23.9 ± 0.7 kcal/mol
→ C=CCc1cccs1.[C-]#[O+].[H][H]: Ea = 77.9 ± 0.7 kcal/mol, reaction energy 37.6 ± 0.7 kcal/mol
→ C1=C[C@@]23CCC[C@@H](O2)[C@@H]1S3: Ea = 85.0 ± 0.7 kcal/mol, reaction energy 71.7 ± 0.7 kcal/mol
→ O=CC[C@@H]1C[C@]12C=CCS2: Ea = 88.9 ± 0.7 kcal/mol, reaction energy 29.8 ± 0.7 kcal/mol


CC(C)C(C)CC=O
→ C=CC(C)C.C=CO: Ea = 59.6 ± 0.3 kcal/mol, reaction energy 31.8 ± 0.3 kcal/mol
→ CC(C)C(C)/C=C/O: Ea = 69.7 ± 0.3 kcal/mol, reaction energy 7.5 ± 0.3 kcal/mol  ([1,3] hydrogen shift)
→ CC(C)C(C)/C=C\O: Ea = 73.1 ± 0.3 kcal/mol, reaction energy 7.8 ± 0.3 kcal/mol  ([1,3] hydrogen shift)
→ C=C(C)C(C)C.C=O: Ea = 73.2 ± 0.3 kcal/mol, reaction energy 28.5 ± 0.3 kcal/mol  (loss of formaldehyde)
→ C[C@@H]1CC(O)C[C@H]1C: Ea = 75.9 ± 0.3 kcal/mol, reaction energy -7.5 ± 0.3 kcal/mol
→ C=C=O.CCC(C)C: Ea = 84.4 ± 0.3 kcal/mol, reaction energy 20.7 ± 0.3 kcal/mol  (loss of ketene)
→ C=C(C)C(C)C.[CH]O: Ea = 88.2 ± 0.3 kcal/mol, reaction energy 85.5 ± 0.3 kcal/mol
→ C/C=C/C=O.CCC: Ea = 91.5 ± 0.3 kcal/mol, reaction energy 18.4 ± 0.3 kcal/mol


C[SiH2]S[C@@H]1C[C@@H]1C
→ C/C=C(\C)S[SiH2]C: Ea = 70.2 ± 0.5 kcal/mol, reaction energy -9.3 ± 0.5 kcal/mol


OC1(C#COCBr)CO1
→ O=C(C#COCBr)CO: Ea = 32.5 ± 0.6 kcal/mol, reaction energy -23.3 ± 0.6 kcal/mol
→ OC1=C=C(OCBr)OC1: Ea = 35.9 ± 0.7 kcal/mol, reaction energy -21.4 ± 0.6 kcal/mol  ([1,3] shift of a group)
→ O=CC(O)C#COCBr: Ea = 45.3 ± 2.1 kcal/mol, reaction energy -17.3 ± 0.6 kcal/mol
→ COC(=O)C#COCBr: Ea = 57.1 ± 2.1 kcal/mol, reaction energy -29.8 ± 0.6 kcal/mol
→ C#COCBr.O=C1CO1: Ea = 74.3 ± 0.6 kcal/mol, reaction energy 13.1 ± 0.6 kcal/mol


COC(=O)C(CC=O)Cc1cccs1
→ COC(=O)[C@@H]1C=C2SC=C[C@@H]2[C@@H](O)C1: Ea = 75.1 ± 1.0 kcal/mol, reaction energy 7.8 ± 1.0 kcal/mol
→ C=C(Cc1cccs1)C(=O)OC.C=O: Ea = 79.5 ± 1.0 kcal/mol, reaction energy 31.2 ± 1.0 kcal/mol  (loss of formaldehyde)
→ CO[C@]1(O)[C@@H](CC=O)C=C2SC=C[C@@H]21: Ea = 97.0 ± 1.0 kcal/mol, reaction energy 32.9 ± 1.0 kcal/mol